Computed reactant, transition state and product (gas phase, no zero-point energy; machine-learned potential, ±0.6 kcal/mol)

C[Si](C)(C)/C=C(/N)[O-] → C[Si](C)(C)/C=C(/[NH-])O ([1,3] hydrogen shift)

Start (Å)
C 0.4 -1.2 -0.2
C 1.6 -1.1 -0.8
O 2.2 0.0 -1.1
Si -0.5 0.3 0.2
C -0.9 1.5 -1.2
C -2.2 -0.1 0.9
C 0.4 1.4 1.5
H -0.1 -2.2 -0.1
H 0.1 1.7 -1.7
H -1.5 1.0 -2.0
H -1.3 2.4 -0.9
H -2.1 -0.7 1.8
H -2.8 0.8 1.2
H -2.8 -0.7 0.2
H -0.1 2.4 1.7
H 1.4 1.6 1.2
H 0.4 0.9 2.5
N 2.3 -2.3 -1.2
H 2.1 -3.0 -0.6
H 3.3 -2.1 -1.2

Saddle point (Å), 38.2 kcal/mol above the start
C 0.3 -1.3 -0.2
C 1.5 -1.3 -0.7
O 2.3 -0.2 -1.0
Si -0.5 0.3 0.2
C -0.8 1.4 -1.3
C -2.3 -0.0 0.9
C 0.4 1.3 1.5
H -0.2 -2.2 -0.1
H 0.1 1.6 -1.8
H -1.5 1.0 -2.0
H -1.2 2.4 -1.0
H -2.2 -0.7 1.8
H -2.8 0.9 1.2
H -2.9 -0.6 0.2
H -0.1 2.3 1.6
H 1.4 1.5 1.1
H 0.5 0.8 2.4
N 2.4 -2.3 -1.1
H 2.3 -3.2 -0.6
H 3.1 -1.2 -1.2

Product (Å), 12.8 kcal/mol from the start
C 0.3 -1.3 -0.2
C 1.6 -1.4 -0.7
O 2.2 -0.2 -1.0
Si -0.5 0.3 0.2
C -0.8 1.4 -1.3
C -2.2 -0.1 1.0
C 0.4 1.4 1.5
H -0.2 -2.2 0.1
H 0.2 1.6 -1.8
H -1.4 0.9 -2.0
H -1.2 2.4 -1.0
H -2.1 -0.7 1.9
H -2.7 0.9 1.2
H -2.8 -0.6 0.3
H -0.1 2.3 1.6
H 1.4 1.5 1.1
H 0.5 0.8 2.4
N 2.3 -2.5 -1.1
H 1.8 -3.3 -0.8
H 3.0 -0.5 -1.4

Changing bonds at start, saddle and product (Å; atoms numbered as listed): N18–H20 1.01, 1.32, 2.11; O3–H20 2.36, 1.27, 0.96